Calculated reaction path (gas phase, electronic energies; from a machine-learned potential, ±0.8 kcal/mol)

COCOC1=CC(=[NH2+])C(=O)O1 → COCOC1=CC(=N)C(O)=[O+]1 ([1,4] hydrogen shift)

19
reactant, positions in Å
O 0.28 -1.16 3.07
C 0.12 -0.38 2.21
O 0.71 -0.49 0.94
C 0.30 0.58 0.24
O 0.69 0.73 -0.95
C -0.55 1.45 0.95
C -0.70 0.89 2.19
N -1.37 1.21 3.27
H -0.97 2.35 0.54
H -1.32 0.61 4.08
H -1.93 2.05 3.32
C 1.54 -0.38 -1.60
O 0.77 -1.44 -1.86
C -0.04 -1.32 -3.05
H 2.30 -0.63 -0.88
H 1.91 0.15 -2.47
H -0.57 -2.26 -3.14
H -0.74 -0.50 -2.95
H 0.60 -1.17 -3.92

19
transition state, 40 kcal/mol above the reactant
O 0.07 -0.87 3.13
C 0.06 -0.20 2.10
O 0.69 -0.38 0.98
C 0.27 0.75 0.17
O 0.78 0.81 -0.99
C -0.59 1.59 0.82
C -0.78 1.03 2.10
N -1.33 1.09 3.26
H -1.01 2.48 0.38
H -0.66 -0.17 3.69
H -1.95 1.85 3.51
C 1.54 -0.39 -1.55
O 0.70 -1.42 -1.75
C -0.10 -1.33 -2.94
H 2.29 -0.65 -0.82
H 1.95 0.05 -2.46
H -0.64 -2.26 -3.01
H -0.80 -0.50 -2.86
H 0.54 -1.20 -3.81

19
product, 35 kcal/mol relative to the reactant
O 0.33 -0.96 3.11
C 0.18 -0.19 2.12
O 0.87 -0.31 1.06
C 0.41 0.76 0.17
O 1.03 0.84 -0.94
C -0.57 1.49 0.75
C -0.78 0.94 2.06
N -1.49 1.09 3.11
H -1.07 2.32 0.29
H -0.30 -0.67 3.81
H -2.15 1.87 3.07
C 1.56 -0.43 -1.55
O 0.57 -1.34 -1.69
C -0.30 -1.11 -2.80
H 2.32 -0.80 -0.88
H 1.97 -0.05 -2.49
H -0.97 -1.96 -2.84
H -0.87 -0.19 -2.66
H 0.28 -1.05 -3.72

Bond lengths, start to saddle to product (Å; atoms in order): N8-H10 1.01, 1.49, 2.24; O1-H10 2.59, 1.16, 0.98


CC(C)(/N=C/CCl)C(N)CO → CC1(C)N[C@@H](CCl)OC[C@@H]1N

26
reactant, positions in Å
C 1.24 -1.43 0.95
C 0.66 -0.12 0.43
C 1.74 0.95 0.47
N 0.11 -0.41 -0.90
C 0.34 0.37 -1.87
C -0.27 0.11 -3.20
Cl 0.99 0.15 -4.46
C -0.55 0.35 1.30
N -1.12 1.56 0.72
C -1.60 -0.73 1.53
O -2.30 -1.06 0.34
H 1.48 -1.35 2.01
H 2.15 -1.67 0.41
H 0.54 -2.26 0.81
H 1.35 1.93 0.22
H 2.16 1.00 1.47
H 2.55 0.69 -0.22
H 0.96 1.26 -1.79
H -0.75 -0.87 -3.22
H -0.99 0.88 -3.46
H -0.12 0.61 2.28
H -1.84 1.28 0.06
H -1.58 2.10 1.44
H -1.15 -1.62 1.98
H -2.35 -0.35 2.23
H -1.63 -1.22 -0.33

26
transition state, 47 kcal/mol above the reactant
C 1.30 -1.44 1.25
C 0.83 -0.17 0.55
C 1.94 0.86 0.51
N 0.42 -0.56 -0.82
C -0.00 0.30 -1.68
C -0.87 -0.11 -2.81
Cl 0.11 0.01 -4.31
C -0.50 0.38 1.17
N -0.78 1.69 0.60
C -1.73 -0.53 0.87
O -2.09 -0.49 -0.44
H 1.55 -1.20 2.28
H 2.20 -1.83 0.77
H 0.53 -2.21 1.25
H 1.61 1.78 0.05
H 2.24 1.08 1.53
H 2.80 0.46 -0.03
H 0.33 1.32 -1.60
H -1.23 -1.13 -2.70
H -1.71 0.57 -2.89
H -0.33 0.43 2.25
H -1.70 1.63 0.16
H -0.78 2.42 1.30
H -1.50 -1.55 1.24
H -2.52 -0.16 1.56
H -0.11 -1.42 -0.86

26
product, -3 kcal/mol relative to the reactant
C 1.34 -1.36 1.28
C 0.83 -0.16 0.48
C 1.96 0.83 0.28
N 0.40 -0.67 -0.84
C -0.67 0.08 -1.41
C -1.09 -0.46 -2.76
Cl 0.14 -0.15 -4.01
C -0.38 0.48 1.22
N -0.52 1.92 0.98
C -1.63 -0.25 0.74
O -1.88 0.05 -0.62
H 1.78 -1.02 2.21
H 2.09 -1.89 0.71
H 0.53 -2.05 1.52
H 1.66 1.64 -0.38
H 2.26 1.27 1.23
H 2.82 0.31 -0.16
H -0.34 1.12 -1.51
H -1.25 -1.54 -2.71
H -2.01 0.02 -3.08
H -0.25 0.29 2.29
H -1.39 2.12 0.50
H -0.51 2.44 1.84
H -1.53 -1.33 0.89
H -2.51 0.08 1.29
H 0.15 -1.65 -0.79

Bond lengths, start to saddle to product (Å; atoms in order): O11-H26 0.97, 2.23, 2.65; N4-H26 2.00, 1.02, 1.01; C5-O11 3.73, 2.55, 1.45


C/C=C(/CN)CN(S)CC → C/C=N/S.C=C(CC)CN

26
reactant, positions in Å
C -0.12 2.19 -1.87
C 0.43 0.80 -1.79
C -0.03 -0.22 -1.06
C 0.64 -1.57 -1.07
N 1.69 -1.69 -2.07
C -1.24 -0.16 -0.17
N -0.89 -0.49 1.22
S -2.24 -0.90 2.15
C -0.02 0.52 1.82
C 0.66 0.01 3.08
H 0.61 2.90 -1.48
H -0.31 2.47 -2.91
H -1.04 2.32 -1.31
H 1.31 0.61 -2.39
H -0.15 -2.33 -1.16
H 1.09 -1.74 -0.08
H 1.28 -1.69 -3.00
H 2.17 -2.57 -1.96
H -1.73 0.82 -0.22
H -1.97 -0.91 -0.50
H -2.92 0.27 2.13
H -0.59 1.43 2.03
H 0.73 0.77 1.07
H 1.34 0.78 3.46
H 1.23 -0.89 2.86
H -0.07 -0.22 3.86

26
transition state, 56 kcal/mol above the reactant
C -0.41 2.03 -1.18
C 0.39 0.79 -0.88
C -0.11 -0.52 -0.96
C 0.88 -1.65 -1.04
N 1.78 -1.47 -2.17
C -1.41 -0.78 -0.61
N -1.33 -0.26 1.64
S -2.85 0.44 1.85
C -0.23 0.56 1.77
C 0.96 -0.10 2.42
H -0.01 2.89 -0.65
H -0.36 2.25 -2.25
H -1.46 1.92 -0.91
H 1.46 0.89 -1.02
H 0.32 -2.60 -1.06
H 1.49 -1.67 -0.14
H 1.26 -1.52 -3.04
H 2.47 -2.21 -2.20
H -2.17 -0.01 -0.63
H -1.77 -1.80 -0.54
H -2.59 1.76 1.69
H -0.45 1.56 2.16
H 0.19 0.82 0.64
H 1.86 0.50 2.27
H 1.12 -1.09 1.99
H 0.80 -0.23 3.49

26
product, 9 kcal/mol relative to the reactant
C -0.54 2.07 -1.04
C 0.50 0.96 -0.95
C -0.03 -0.43 -1.17
C 0.99 -1.53 -1.07
N 2.02 -1.38 -2.11
C -1.31 -0.72 -1.42
N -1.56 -0.32 2.17
S -3.03 0.45 1.89
C -0.52 0.33 2.49
C 0.77 -0.36 2.75
H -0.08 3.04 -0.86
H -1.00 2.09 -2.03
H -1.34 1.93 -0.31
H 1.30 1.13 -1.67
H 0.48 -2.50 -1.10
H 1.50 -1.47 -0.11
H 1.60 -1.54 -3.02
H 2.74 -2.08 -2.00
H -2.07 0.04 -1.47
H -1.62 -1.75 -1.55
H -2.70 1.73 2.12
H -0.54 1.43 2.58
H 0.98 0.99 0.03
H 1.56 0.05 2.13
H 0.67 -1.43 2.55
H 1.07 -0.23 3.79

Changing bonds at start, saddle and product (Å; atoms numbered as listed): C6-N7 1.47, 2.31, 3.62; C9-H23 1.09, 1.24, 2.96; C2-H23 2.88, 1.53, 1.10